Loss of ammonia: 10 computed examples (gas phase, no zero-point energy; closed-shell steps only; ±0.6 kcal/mol)

barrier in kcal/mol
NC[Si@H](CO)[C@H](N)O>>N.NC[SiH](C=O)CO  47.3
C=C(CO)NC(N)=O>>C=C(CO)N=C=O.N  50.8
C[C@@H](C(N)N)[C@H](C)Cl>>C[C@@H](C=N)[C@H](C)Cl.N  56.0
CC1=C(O)OCC1(N)N>>Cc1c(N)coc1O.N  63.4
C=N[SiH](C)CON>>C=N[SiH](C)C=O.N  66.1
C=C(C)C(=N)CON>>C=C(C)C(=N)C=O.N  66.6
C[C@H]1NOC[C@]1(N)[SiH3]>>CC1NOC=C1[SiH3].N  71.0
C=C1OC[C@H](N)[C@@H]1C>>C=C1OC=CC1C.N  73.5
CN(N)C1C2=CCOC=C21>>C=NC1C2=CCOC=C21.N  75.5
C/C=N/C(N)(CC)CO>>C/C=C(CO)\N=C\C.N  76.4